Calculated reactions (gas phase, electronic energies; relative to separate molecules; ±0.6 kcal/mol)

C1O[P:4]1[NH2:3].PC1[CH:1]=[CH:2]1>>P[C@@H]1[C@H:1]([NH2:3])[C@@H:2]1[P:4]1CO1
broken N3–P4; formed C1–N3, C2–P4
Ea = 38 kcal/mol   energy change -34 kcal/mol